Lowest calculated barriers found (gas phase, electronic energies; products apart; from a machine-learned potential)

From C/C(O)=C/NO

| product | reaction energy (kcal/mol) | barrier (kcal/mol) |
|---|---|---|
| CC(=O)C=N.O | -34 ± 1 | 18 ± 1 |

From CC[C@H]1[C@@H](N)[C@@H]1[SiH3]

| product | reaction energy (kcal/mol) | barrier (kcal/mol) |
|---|---|---|
| CCC(C=N)C[SiH3] | -10 ± 1 | 52 ± 2 |
| CC/C(=C\[SiH3])CN | -5 ± 1 | 64 ± 1 |